Loss of ketene, calculated reaction energy and barrier (gas phase, no zero-point energy; products apart; closed-shell steps only; ±0.7 kcal/mol)

reaction energy, barrier in kcal/mol
CC(=O)Oc1ccc[nH]1>>C=C=O.O=C1CC=CN1  29  61
CC(=O)CC(C)OCCN>>C=C=O.CC(C)OCCN  30  94
CC(=O)Oc1ccc(CC(=O)O)[nH]1>>C=C=O.O=C(O)Cc1ccc(O)[nH]1  39  70
CC(=O)c1ccc[nH]1>>C=C=O.c1cc[nH]c1  37  83
CC(=O)Oc1ccc(Br)[nH]1>>C=C=O.O=C1CC=C(Br)N1  28  60
CC(=O)Nc1ccc(B(O)O)[nH]1>>C=C=O.Nc1ccc(B(O)O)[nH]1  42  82
CC(=O)Oc1ccc[nH]1>>C=C=O.Oc1ccc[nH]1  37  71
CC(=O)Nc1ccc[nH]1>>C=C=O.N=C1CC=CN1  51  77
C=C(O)OC(C)CC>>C=C=O.CCC(C)O  15  45
C#COC(O)=C=C(C)CS>>C=C=O.CC(=C=C=O)CS  -28  25
CC(=O)Oc1ccc(C=O)[nH]1>>C=C=O.O=CC1=CCC(=O)N1  33  65
CSc1ccc(OC(C)=O)[nH]1>>C=C=O.CSC1=CCC(=O)N1  26  58